Lowest calculated barriers found (gas phase, electronic energies; reactants and products apart; closed-shell steps only; machine-learned potential)

Start: CS/C(C)=C(/C)NOCCCl
→ CSC(C)C(C)=N.O=CCCl: barrier 126 ± 3 kJ/mol; energy change -122 ± 3 kJ/mol
→ C.CC(=S)/C(C)=N/OCCCl: barrier 233 ± 3 kJ/mol; energy change 1 ± 3 kJ/mol
→ C=CON/C(C)=C(/C)SC.Cl: barrier 268 ± 3 kJ/mol; energy change 63 ± 3 kJ/mol
→ C/[S+]=C(/C)C(C)[N-]OCCCl: barrier 288 ± 3 kJ/mol; energy change 191 ± 9 kJ/mol
→ C=C=C(C)NOCCCl.CS: barrier 356 ± 3 kJ/mol; energy change 166 ± 3 kJ/mol

---

Start: C1=CNCC1.NC1NC(=S)S1
→ N[C@@H]1N=C(S[C@@H]2CCCN2)S1: barrier 57 ± 3 kJ/mol; energy change -43 ± 3 kJ/mol
→ N[C@@H]1N[C@]([S-])([C@H]2C=[NH+]CC2)S1: barrier 100 ± 3 kJ/mol; energy change 74 ± 3 kJ/mol
→ C1=CNCC1.N=CSC(N)=S: barrier 158 ± 3 kJ/mol; energy change 0 ± 3 kJ/mol
→ N[C@@H]1N[C@@H]2CCN[C@@H]2C(=S)S1: barrier 238 ± 9 kJ/mol; energy change -92 ± 3 kJ/mol

---

Start: F/C=C(F)/C(Cl)=C1/[C@H]2N[C@@H]12
→ F/C=C(F)/C(Cl)=C1/C=[NH+][CH-]1: barrier 88 ± 9 kJ/mol; energy change -10 ± 9 kJ/mol
→ N=CC=C=C(Cl)/C(F)=C/F: barrier 98 ± 3 kJ/mol; energy change -173 ± 3 kJ/mol
→ FC/C(F)=C(/Cl)C1=C2NC21: barrier 202 ± 3 kJ/mol; energy change 31 ± 3 kJ/mol

---

Start: CP1CCC(C)(C)S1
→ C=C(C)CCP(C)S: barrier 282 ± 2 kJ/mol; energy change 80 ± 2 kJ/mol
→ C=PCCC(C)(C)S: barrier 286 ± 2 kJ/mol; energy change 161 ± 2 kJ/mol
→ C=CC(C)(C)SPC: barrier 320 ± 3 kJ/mol; energy change 107 ± 2 kJ/mol
→ CC1CCP(C)SC1: barrier 360 ± 3 kJ/mol; energy change 10 ± 2 kJ/mol

---

Start: C/C(P)=C1\NO1.O=C=NN1C2=C1O2
→ C/C([PH2]=C([O-])N=[N+]1C2=C1O2)=C1\NO1: barrier 141 ± 4 kJ/mol; energy change 2 ± 4 kJ/mol

---

Start: CC[C@@H](C=O)[C@](C)([SiH3])CO
→ C=C(C)C(C=O)CC.O[SiH3]: barrier 150 ± 3 kJ/mol; energy change -63 ± 3 kJ/mol
→ CC[C@H]1[C@@H](O)OC[C@@]1(C)[SiH3]: barrier 161 ± 3 kJ/mol; energy change -39 ± 3 kJ/mol
→ C=C([SiH3])CO.CC/C=C/O: barrier 238 ± 3 kJ/mol; energy change 120 ± 3 kJ/mol
→ CC(=[SiH2])CO.CC/C=C/O: barrier 301 ± 3 kJ/mol; energy change 193 ± 3 kJ/mol
→ CC/C(=C\O)C(C)([SiH3])CO: barrier 309 ± 3 kJ/mol; energy change 24 ± 3 kJ/mol
→ CCCC(C)([SiH3])COC=O: barrier 331 ± 3 kJ/mol; energy change -59 ± 3 kJ/mol